Easiest reactions found, calculated (gas phase, no zero-point energy; products apart; closed-shell steps only)

Reactions of C=C1C(=O)CN=CC1(C)Br

| product | reaction energy (kcal/mol) | barrier (kcal/mol) | kind |
|---|---|---|---|
| Br.C=C1C(=O)C=NC=C1C | 10.3 ± 0.8 | 35.5 ± 0.8 | loss of hydrogen bromide |
| Br.C=C1C=NCC(=O)C1=C | 17.2 ± 0.7 | 43.1 ± 0.7 | loss of hydrogen bromide |
| C[C@]1(Br)[C@@H]2N=CC(=O)[C@@]21C | 8.2 ± 0.7 | 74.7 ± 0.8 |  |
| C=N[C@H]1CC(=C=O)[C@@]1(C)Br | 31.2 ± 0.7 | 79.8 ± 0.7 | [3,3] sigmatropic shift |
| C=C=C(O)C/N=C\C(=C)Br | 51.2 ± 0.7 | 82.9 ± 0.7 |  |

---

Reactions of CC1(C)C[C@H](O)[Si@H]1CN

| product | reaction energy (kcal/mol) | barrier (kcal/mol) | kind |
|---|---|---|---|
| CC1(C)CC(O)[Si-]1C[NH3+] | 38.4 ± 0.6 | 54.9 ± 0.6 | [1,3] hydrogen shift |
| CC(C)C[C@@H]1O[Si@@H]1CN | -12.2 ± 0.6 | 70.7 ± 0.6 |  |
| CC(C)(C)[SiH](C=O)CN | -8.7 ± 0.6 | 81.9 ± 0.7 |  |

---

Reactions of C=CC[SiH](C)C(=C)C

| product | reaction energy (kcal/mol) | barrier (kcal/mol) | kind |
|---|---|---|---|
| C=C1CCCC[SiH]1C | -17.7 ± 0.6 | 45.2 ± 0.6 |  |
| C=C1C[C@H](C)C[Si@@H]1C | -14.5 ± 0.6 | 48.9 ± 0.6 |  |
| C=CC.C=[SiH]C(=C)C | 53.1 ± 0.6 | 59.0 ± 0.6 | loss of propene |
| CC1=[Si](C)CCCC1 | 3.1 ± 0.6 | 71.4 ± 0.6 |  |
| C=CC[SiH](C)CC=C | 0.3 ± 0.6 | 76.2 ± 0.6 |  |
| C[SiH]1CC=CC1(C)C | -15.6 ± 0.6 | 77.0 ± 2.1 |  |

---

Reactions of N#CC1=CNCC1=O

| product | reaction energy (kcal/mol) | barrier (kcal/mol) | kind |
|---|---|---|---|
| N#C/C(C=N)=C1/CO1 | 50.4 ± 0.6 | 61.5 ± 0.6 | [1,5] shift of a group |
| N#Cc1c[nH]cc1O | -3.2 ± 0.6 | 68.3 ± 0.6 | [1,3] hydrogen shift |
| C/N=C\C(=C=O)C#N | 30.1 ± 0.6 | 96.7 ± 0.6 |  |
| N#CC1=CN2CC12O | 64.3 ± 0.6 | 108.2 ± 0.6 |  |
| N=C=C1C=NCC1=O | 22.7 ± 0.6 | 111.5 ± 0.6 | [1,5] hydrogen shift |

---

Reactions of CC1(C)NNOC1=O

| product | reaction energy (kcal/mol) | barrier (kcal/mol) | kind |
|---|---|---|---|
| CC(C)=[NH+][NH-].O=C=O | -15.2 ± 0.6 | 12.9 ± 0.6 | retro-[3+2] cycloaddition |
| CC(C)(C=O)NN=O | 12.8 ± 0.6 | 79.0 ± 0.6 |  |
| CC1(C)N2NOC21O | 52.7 ± 0.6 | 105.0 ± 0.6 |  |

---

Reactions of C=C(O/C(S)=C\C)C(C)O

| product | reaction energy (kcal/mol) | barrier (kcal/mol) | kind |
|---|---|---|---|
| CC(=O)C(C)O.CC=C=S | 2.8 ± 0.7 | 30.3 ± 0.7 |  |
| C=C(O)C(C)O.CC=C=S | 16.4 ± 0.7 | 43.2 ± 0.7 |  |
| C=C(OC(=S)CC)C(C)O | -11.8 ± 0.7 | 51.0 ± 0.7 | [1,3] hydrogen shift |
| C#CC(C)O.CCC(=O)S | 14.7 ± 0.7 | 55.7 ± 0.7 |  |
| C=C=C(C)O.CCC(=O)S | 10.4 ± 0.7 | 60.0 ± 0.7 |  |
| C/C=C(/S)O[C@]1(C)O[C@H]1C | 5.6 ± 0.7 | 62.6 ± 0.7 |  |
| C/C=C(/S)CC(=O)C(C)O | -20.4 ± 0.7 | 71.0 ± 0.7 | [1,3] shift of a group |